Isomers by computed energy, kcal/mol (gas phase, electronic energies; best shapes found; from a machine-learned potential, ±0.5 kcal/mol)

O=C[C@@H]1CCC[C@H]1O < OCC1=CCCC1O ≈ OCC1=CCC(O)C1 < CC/C=C(\C=O)CO < O[C@@H]1CC[C@@H]2C[C@@]21O < OC[C@@]12CCC[C@@H]1O2 < O=CCC/C=C/CO
0, 9, 9, 14, 15, 16, 19

CS(=O)(=O)C1OO1 < O=S1(=O)CC1OO < CS(=O)(=O)/C=[O+]/[O-]
0, 19, 31